Isomers, calculated energies in kcal/mol (electronic energies, gas phase; best shapes found; machine-learned potential, ±0.7 kcal/mol)

| isomer | energy |
|---|---|
| CC[C@@]1(C)SC=C[C@H]1C | 0 |
| C=C1CCSC1(C)CC | 2 |
| C=C(CC)C1(C)CCS1 | 17 |
| CC/C(C)=C(\C)CC=S | 19 |